Calculated reactions, lowest barriers found (gas phase, no zero-point energy; products apart; closed-shell steps only)

Reactant: C=N[C@@H]1C(=O)[C@H]1C
Product: C/C=C1\C=NCO1
Reaction energy: -34.2 ± 0.5 kcal/mol
Barrier: 17.5 ± 0.5 kcal/mol

Reactant: C=N[C@@H]1C(=O)[C@H]1C
Product: C=N/C=C/C.[C-]#[O+]
Reaction energy: -23.1 ± 0.5 kcal/mol
Barrier: 32.3 ± 2.1 kcal/mol

Reactant: C=N[C@@H]1C(=O)[C@H]1C
Product: C=CC(=O)/C=N/C
Reaction energy: -26.7 ± 0.5 kcal/mol
Barrier: 49.3 ± 0.5 kcal/mol

Reactant: CO[C@@H]1CCO[C@@H]1N
Product: COC(C=N)CCO
Reaction energy: 10.2 ± 0.6 kcal/mol
Barrier: 58.0 ± 0.6 kcal/mol

Reactant: CO[C@@H]1CCO[C@@H]1N
Product: C[OH+][CH-]CCOC=N
Reaction energy: 81.7 ± 0.6 kcal/mol
Barrier: 83.1 ± 0.6 kcal/mol

Reactant: C=C(N)N(C)O
Product: C=C([NH-])[NH+](C)O
Reaction energy: 27.4 ± 0.5 kcal/mol
Barrier: 48.8 ± 0.4 kcal/mol

Reactant: C=C(N)N(C)O
Product: C/N=C(/N)CO
Reaction energy: -38.9 ± 0.4 kcal/mol
Barrier: 50.6 ± 2.0 kcal/mol

Reactant: C=C(N)N(C)O
Product: C=NC(=C)N.O
Reaction energy: -22.6 ± 0.4 kcal/mol
Barrier: 55.0 ± 0.5 kcal/mol

Reactant: C=C(N)N(C)O
Product: CC(=N)N(C)O
Reaction energy: -11.4 ± 0.4 kcal/mol
Barrier: 56.3 ± 0.4 kcal/mol

Reactant: C[C@@H](F)[C@@H]1CN1
Product: [CH2-]/[NH+]=C\C(C)F
Reaction energy: 20.0 ± 0.4 kcal/mol
Barrier: 49.7 ± 0.5 kcal/mol

Reactant: C[C@@H](F)[C@@H]1CN1
Product: C=CC1CN1.F
Reaction energy: 16.3 ± 0.4 kcal/mol
Barrier: 61.5 ± 0.4 kcal/mol

Reactant: C[C@@H](F)[C@@H]1CN1
Product: CC(=N)C(C)F
Reaction energy: -19.3 ± 0.4 kcal/mol
Barrier: 61.8 ± 2.1 kcal/mol

Reactant: C[C@@H](F)[C@@H]1CN1
Product: C/N=C/C(C)F
Reaction energy: -10.0 ± 0.4 kcal/mol
Barrier: 66.4 ± 0.4 kcal/mol

Reactant: C[C@@H](F)[C@@H]1CN1
Product: C/C=C1/CN1.F
Reaction energy: 23.8 ± 0.4 kcal/mol
Barrier: 71.8 ± 0.4 kcal/mol

Reactant: C=N[C@@]1(CC)[Si@H](C)[C@]1(C)F
Product: CCC1=NC[C@@](C)(F)[Si@H]1C
Reaction energy: -38.5 ± 0.7 kcal/mol
Barrier: 28.8 ± 2.1 kcal/mol

Reactant: C=N[C@@]1(CC)[Si@H](C)[C@]1(C)F
Product: C=C(F)[SiH](C)/C(CC)=N/C
Reaction energy: -18.7 ± 0.7 kcal/mol
Barrier: 38.7 ± 0.8 kcal/mol

Reactant: C=N[C@@]1(CC)[Si@H](C)[C@]1(C)F
Product: C=[NH+][C@@]1(CC)[Si-](C)[C@]1(C)F
Reaction energy: 28.6 ± 0.7 kcal/mol
Barrier: 47.4 ± 0.7 kcal/mol

Reactant: C=N[C@@]1(CC)[Si@H](C)[C@]1(C)F
Product: CC[C@]12N(C)[Si@@]1(C)[C@]2(C)F
Reaction energy: -8.8 ± 0.7 kcal/mol
Barrier: 68.7 ± 2.1 kcal/mol

Reactant: C=N[C@@]1(CC)[Si@H](C)[C@]1(C)F
Product: C=C[C@]1(NC)[Si@H](C)[C@]1(C)F
Reaction energy: 6.5 ± 0.7 kcal/mol
Barrier: 70.2 ± 0.7 kcal/mol

Reactant: CC1=CC=C(C)C(C)(S)C1=O
Product: CC1=CC=C(C)[C@@]2(C)S[C@@]12O
Reaction energy: 7.4 ± 0.8 kcal/mol
Barrier: 22.9 ± 0.8 kcal/mol

Reactant: CC1=CC=C(C)C(C)(S)C1=O
Product: CC1=C(C)C(=O)C(C)(S)C=C1
Reaction energy: 1.3 ± 0.8 kcal/mol
Barrier: 29.2 ± 0.8 kcal/mol

Reactant: CC1=CC=C(C)C(C)(S)C1=O
Product: CC(=C=O)/C=C\C(C)=C(\C)S
Reaction energy: 32.4 ± 0.8 kcal/mol
Barrier: 45.3 ± 0.8 kcal/mol

Reactant: CC1=CC=C(C)C(C)(S)C1=O
Product: CC1=CC[C@@]2(C)S[C@]1(C)C2=O
Reaction energy: 5.0 ± 0.8 kcal/mol
Barrier: 57.4 ± 2.1 kcal/mol

Reactant: C=C1CC(C)/C1=C/N
Product: CC1=C(C=N)C(C)C1
Reaction energy: -1.6 ± 0.6 kcal/mol
Barrier: 31.6 ± 0.6 kcal/mol

Reactant: C=C1CC(C)/C1=C/N
Product: C=C1C[C@@H](C)[C@H]1C=N
Reaction energy: 2.6 ± 0.6 kcal/mol
Barrier: 67.2 ± 0.6 kcal/mol

Reactant: CC1=NC(=O)C(CCl)CC1
Product: C=C1CCC(CCl)C(=O)N1
Reaction energy: -6.4 ± 0.7 kcal/mol
Barrier: 64.8 ± 0.7 kcal/mol

Reactant: CC1=NC(=O)C(CCl)CC1
Product: CC(CC/C=C\Cl)N=C=O
Reaction energy: 12.2 ± 0.7 kcal/mol
Barrier: 68.3 ± 0.7 kcal/mol

Reactant: CC1=NC(=O)C(CCl)CC1
Product: CC(C/C=C\CCl)N=C=O
Reaction energy: 11.9 ± 0.7 kcal/mol
Barrier: 78.0 ± 0.7 kcal/mol

Reactant: CC1=NC(=O)C(CCl)CC1
Product: CC1=CCC(CCl)C(O)=N1
Reaction energy: 4.1 ± 0.7 kcal/mol
Barrier: 80.9 ± 0.7 kcal/mol

Reactant: CC1=NC(=O)C(CCl)CC1
Product: CC(=N)CCC(=C=O)CCl
Reaction energy: 29.4 ± 0.7 kcal/mol
Barrier: 91.9 ± 0.7 kcal/mol

Reactant: CC1=NC(=O)C(CCl)CC1
Product: CC1=N[C@]2(O)[C@H](C1)[C@@H]2CCl
Reaction energy: 25.5 ± 0.7 kcal/mol
Barrier: 93.1 ± 0.7 kcal/mol